Easiest reactions found, calculated (gas phase, no zero-point energy; products apart; ±0.6 kcal/mol)

O=CCOS(=O)(=O)O
→ O=S1(=O)OCC(O)O1: barrier 21.3 kcal/mol   ΔE = -0.6 kcal/mol
→ O=S(=O)(O)O/C=C\O: barrier 33.5 kcal/mol   ΔE = 9.8 kcal/mol
→ O=CCO.O=S(=O)=O: barrier 39.8 kcal/mol   ΔE = 27.3 kcal/mol
→ O=C1COS(=O)(=O)O1.[H][H]: barrier 71.2 kcal/mol   ΔE = 19.9 kcal/mol
→ O=S(=O)(O)O/C=C/O: barrier 75.2 kcal/mol   ΔE = 13.4 kcal/mol